Calculated reactions (gas phase, electronic energies; relative to separate molecules; closed-shell steps only; from a machine-learned potential)

CC1CCO[NH:1]C1=[O:2] → CC1CCO[N:1]=C1[OH:2] ([1,3] hydrogen shift): broken N1–H3; formed O2–H3; barrier 42.7 ± 0.6 kcal/mol

CC1C[CH2:1][O:2][NH:3]C1=[O:4] → CC(C[CH:1]=[O:2])C(=[NH:3])[OH:4] (rearrangement): broken C1–H5, O2–N3; formed O4–H5; barrier 62.0 ± 0.6 kcal/mol

CC1C[CH2:1][O:2][NH:3]C1=O → CC(C[CH:1]=[O:2])C(=O)[NH2:3] (rearrangement): broken C1–H4, O2–N3; formed N3–H4; barrier 63.1 ± 2.1 kcal/mol

C[CH:1]1CCONC1=[O:2] → C[C:1]1=C([OH:2])NOCC1 ([1,3] hydrogen shift): broken C1–H3; formed O2–H3; barrier 71.1 ± 0.6 kcal/mol

O=[N+:2]([O-])[O:1]CCF.[BrH:3] → FCC[OH:1].O=[N+:2]([O-])[Br:3] (exchange): broken O1–N2, Br3–H4; formed O1–H4, N2–Br3; barrier 24.0 ± 0.7 kcal/mol

FCCO[N+](=[O:1])[O-:2].[BrH:3] → FCCON([O:1][Br:3])[OH:2] (addition): broken Br3–H4; formed O1–Br3, O2–H4; barrier 32.7 ± 0.6 kcal/mol

O=[N+:1](OCCF)[O-:2].[BrH:3] → O=[N:1]OCCF.[OH:2][Br:3] (exchange): broken N1–O2, Br3–H4; formed O2–Br3, O2–H4; barrier 45.0 ± 2.1 kcal/mol

O=[C:1]1[BH2-][N+](=S)[CH2:2]1 → [O+]#[C:1][BH2-][N+]([S-])=[CH2:2] (ring opening): broken C1–C2; barrier 2.7 ± 2.0 kcal/mol

O=[C:2]1C[N+](=[S:3])[BH2-:1]1 → O=[CH:2]CN1[BH:1][S:3]1 (rearrangement): broken B1–C2, B1–H4; formed B1–S3, C2–H4; barrier 9.5 ± 2.0 kcal/mol

S=[N+]1C[C:2](=[O:3])[BH2-:1]1 → [S-]N1C[CH:2]=[O+:3][BH:1]1 (rearrangement): broken B1–C2, B1–H4; formed B1–O3, C2–H4; barrier 19.2 ± 2.0 kcal/mol